Reactions found by calculation (gas phase, electronic energies; relative to separate molecules; ±0.6 kcal/mol)

CC(C)(C)C[N:1]=[C:2]=S.[FH:3]>>CC(C)(C)C[NH:1][C:2](=S)[F:3]
broken F3–H4; formed N1–H4, C2–F3
energy change -7.0 kcal/mol, Ea = 37.1 kcal/mol

CC(C)(C)CN=[C:1]=[S:2].[FH:3]>>CC(C)(C)C/N=[C:1](/[SH:2])[F:3]
broken F3–H4; formed C1–F3, S2–H4
energy change 5.6 kcal/mol, Ea = 39.9 kcal/mol

C[C@@H]1[BH2-:1][C@@H:2]1[CH:3]=[NH2+].N[C@]12C[C@H]1[NH:4]C2>>C[C@H]([BH2:1])[CH2:2][C@H:3](N)[N:4]1C[C@@]2(N)C[C@H]21
broken B1–C2, N4–H5; formed C2–H5, C3–N4
energy change -12.7 kcal/mol, Ea = 50.3 kcal/mol

C[Si](C)(C)C[N:1]=[C:2]=S.[BrH:3]>>C[Si](C)(C)C[NH:1][C:2](=S)[Br:3]
broken Br3–H4; formed N1–H4, C2–Br3
energy change -8.8 kcal/mol, Ea = 19.0 kcal/mol

C[Si](C)(C)CN=[C:1]=[S:2].[BrH:3]>>C[Si](C)(C)C/N=[C:1](/[SH:2])[Br:3]
broken Br3–H4; formed C1–Br3, S2–H4
energy change -0.7 kcal/mol, Ea = 19.0 kcal/mol